Easiest reactions found, calculated (gas phase, electronic energies; relative to separate molecules; products apart, ions in contact)

reaction, barrier, reaction energy (kJ/mol)
C=C(C)OC(F)(Br)C=N -> C=C1C[C@@H](N)[C@@](F)(Br)O1 | 166 ± 3 | -92 ± 3
C=C(C)OC(F)(Br)C=N -> C=C1C[C@@H](N)[C@](F)(Br)O1 | 173 ± 3 | -90 ± 3
C=C(C)OC(F)(Br)C=N -> CC(=O)CN/C=C(\F)Br | 185 ± 3 | -29 ± 3
C=C(C)OC(F)(Br)C=N -> CC(=O)CN/C=C(/F)Br | 186 ± 3 | -29 ± 3
C=C(C)OC(F)(Br)C=N -> C=C(C)Br.N=CC(=O)F | 224 ± 3 | -25 ± 3
C=C(C)OC(F)(Br)C=N -> CC(C)=O.N=C=C(F)Br | 292 ± 3 | 104 ± 3
C=C(CO)N=O.CN/C(C)=N\O -> CN/C(C)=[N+](\[O-])C(C)(CO)N=O | 116 ± 4 | -44 ± 4
C=C(CO)N=O.CN/C(C)=N\O -> CN[C@@](C)(N=O)[C@@](C)(CO)N=O | 137 ± 9 | -10 ± 4
C=C(CO)N=O.CN/C(C)=N\O -> C=C(NC)N(O)C(C)(CO)N=O | 149 ± 9 | -5 ± 4
C=C(CO)N=O.CN/C(C)=N\O -> C/C(CO)=N/[O-].CNC(C)=[N+]=O | 174 ± 9 | 52 ± 9
C=CC(=O)PF.CC(=O)C12O[S+]1[C-]2O -> CC(=O)C1(CCC(=O)PF)OSC1=O | 86 ± 4 | -182 ± 4
C=CC(=O)PF.CC(=O)C12O[S+]1[C-]2O -> CC(=O)[C@@]1([C@H](C)C(=O)PF)OSC1=O | 96 ± 4 | -184 ± 4
C=CC(=O)PF.CC(=O)C12O[S+]1[C-]2O -> C[C-]1OCC(C(=O)PF)C2(O)[S+]3OC132 | 102 ± 4 | -73 ± 4
C=C=C(P)Cl.N#CNN=C=O -> C#CC(P)(Cl)/N=C/NN=C=O | 162 ± 3 | -71 ± 3
COCO/C(N)=C(/O)Cl -> COCOC(N)=C=O.Cl | 226 ± 3 | 74 ± 3
COCO/C(N)=C(/O)Cl -> COC[OH+]/C([NH-])=C(/O)Cl | 256 ± 3 | 241 ± 3
COCO/C(N)=C(/O)Cl -> C=O.CO/C(N)=C(/O)Cl | 285 ± 3 | 59 ± 3
COCO/C(N)=C(/O)Cl -> C=O.CC(O)(Cl)C(N)=O | 299 ± 3 | -132 ± 3
N#CSCN.S=CCl -> N#CSC[NH2+]C([S-])Cl | 51 ± 2 | 40 ± 2
N#CSCN.S=CCl -> N#CSCNSCCl | 202 ± 2 | -40 ± 2
CC(=O)C(=O)N=S -> CC(=O)[N+]([S-])=C=O | 97 ± 9 | -33 ± 9
CO/C(C)=C/SS -> COC1(C)CS1=S | 196 ± 2 | 58 ± 2
CO/C(C)=C/SS -> C=C(C=S)OC.S | 209 ± 2 | 105 ± 2
N#C[SiH]1C(=O)N=C1Br -> N#C[SiH]1N=C1Br.[C-]#[O+] | 112 ± 3 | 29 ± 2
N#C[SiH]1C(=O)N=C1Br -> N#C/[SiH]=C(/Br)N=C=O | 123 ± 2 | 31 ± 2
N#C[SiH]1C(=O)N=C1Br -> N#C[SiH](Br)C#N.[C-]#[O+] | 126 ± 2 | -215 ± 2
N#C[SiH]1C(=O)N=C1Br -> N#CBr.N#C[SiH]=C=O | 156 ± 2 | 102 ± 2
C=C(Cl)C(C)(O)N(C)[SiH3] -> C=C(Cl)/C(C)=N/C.O[SiH3] | 154 ± 3 | 8 ± 3
C=C(Cl)C(C)(O)N(C)[SiH3] -> C=C(Cl)C(C)=O.CN[SiH3] | 170 ± 3 | 41 ± 3
C=C(Cl)C(C)(O)N(C)[SiH3] -> C=C(Cl)C(=C)N(C)[SiH3].O | 238 ± 3 | 57 ± 3
C=C(Cl)C(C)(O)N(C)[SiH3] -> C=CCl.CC(=O)N(C)[SiH3] | 263 ± 3 | -12 ± 3
C=C(Cl)C(C)(O)N(C)[SiH3] -> C=CC(C)(O)N(C)[SiH2]Cl | 274 ± 3 | -164 ± 3
C=C(Cl)C(C)(O)N(C)[SiH3] -> C/C(O)=C(/C)Cl.CN=[SiH2] | 278 ± 3 | 162 ± 3
C=C(Cl)C(C)(O)N(C)[SiH3] -> C#CC(C)(O)N(C)[SiH3].Cl | 309 ± 3 | 146 ± 3
C=C(Cl)C(C)(O)N(C)[SiH3] -> C.C=C(Cl)C(=O)N(C)[SiH3] | 325 ± 3 | -13 ± 3
C[Si]1(F)CCS1 -> C=C.C[Si](F)=S | 143 ± 2 | 131 ± 2
C[Si]1(F)CCS1 -> C=[Si](F)CCS | 303 ± 2 | 243 ± 2
C[Si]1(F)CCS1 -> C[SiH](F)CC=S | 314 ± 2 | 115 ± 2
C[Si]1(F)CCS1 -> C=[Si](F)SCC | 361 ± 2 | 178 ± 2
CCN1SNN2C=C21.S=NCN1CN1 -> CCN1SNN2[C@@H]1[C@@H]2S/N=C/N1CN1 | -2 ± 9 | -378 ± 9
CCN1SNN2C=C21.S=NCN1CN1 -> CCN1SN[N+]2=C1C2N([S-])CN1CN1 | 6 ± 9 | -165 ± 9